Easiest reactions found, calculated (electronic energies, gas phase; relative to separate molecules; products apart, ions in contact; closed-shell steps only; from a machine-learned potential)

reaction, barrier, reaction energy (kJ/mol)
ClC#COC1=CB1 >> C#CBC(Cl)=C=O  198 ± 2  -242 ± 2
ClC#COC1=CB1 >> B=C1C=C(Cl)[C]O1  200 ± 3  +20 ± 2
CC(/C=N\SN)=C\Cl >> C/C(=C/N=S=N)CCl  136 ± 2  +42 ± 2
CC(/C=N\SN)=C\Cl >> C[C@H]1C=NSN[C@@H]1Cl  269 ± 9  -55 ± 2
CC1(F)CN(O)CS1 >> CC1=CN(O)CS1.F  208 ± 2  +58 ± 2
CC1(F)CN(O)CS1 >> C=C1CN(O)CS1.F  213 ± 2  +62 ± 2
CC1(F)CN(O)CS1 >> CC1(F)CN=CS1.O  250 ± 2  -127 ± 2
CC1(F)CN(O)CS1 >> C=C(F)CN(O)CS  304 ± 2  +93 ± 2
CC1(F)CN(O)CS1 >> CC1(F)C=NCS1.O  317 ± 2  -107 ± 2
CC1(F)CN(O)CS1 >> C=NC/[S+]=C(/C)F.[OH-]  349 ± 9  +317 ± 9
C=C(S)C/N=C1/S[C@H](N)[C@@H]1C >> C=C(S)C/N=C(/S)C(C)C=N  134 ± 3  +28 ± 3
C=C(S)C/N=C1/S[C@H](N)[C@@H]1C >> C=C=S.C=N[C@@H]1S[C@H](N)[C@@H]1C  246 ± 3  +141 ± 3
CC(C)C(C)(NS)N(C)C >> C/C(=N\S)C(C)C.CNC  183 ± 3  +26 ± 3
CC(C)C(C)(NS)N(C)C >> C/C(=N/S)N(C)C.CCC  344 ± 3  +30 ± 3
CC(N(C)C)C(C)(C)C >> C=[N+]([CH2-])C(C)C(C)(C)C.[H][H]  290 ± 3  +247 ± 3
CC(N(C)C)C(C)(C)C >> C.CC(C)=C(C)N(C)C  469 ± 3  +68 ± 3
CC(=O)/[O+]=C1\C=CC(=O)C(CF)=C1 >> CC(=O)OC1=C/C(=C\F)C(=[OH+])C=C1  153 ± 4  -80 ± 4
CC(=O)/[O+]=C1\C=CC(=O)C(CF)=C1 >> CC(=O)OC1=CCC(=O)/C(=C\F)[CH+]1  287 ± 4  +36 ± 4
CC(=O)/[O+]=C1\C=CC(=O)C(CF)=C1 >> CC(=O)/[O+]=C1\C=C=C(O)C(CF)=C1  314 ± 4  +180 ± 9
C=C(Cl)/C(C(C)=O)=C(\N)NO >> C=C(Cl)C(/C(N)=N/O)=C(\C)O  16 ± 3  -19 ± 3
C=C(Cl)/C(C(C)=O)=C(\N)NO >> C=C=C(C(=N)NO)C(C)=O.Cl  140 ± 3  +130 ± 3
CN1NC1P.N=C1C=NC1=O >> CN1C(P)N1C(=O)C(=N)C=N  128 ± 3  -132 ± 3
CN1NC1P.N=C1C=NC1=O >> CN1NC1P/N=C\C(=N)C=O  240 ± 9  -108 ± 3
CC#CC(O)NCO >> CC#CC=O.NCO  180 ± 2  +59 ± 2
CC#CC(O)NCO >> C=O.CC#CC(N)O  194 ± 2  +81 ± 2
CC#CC(O)NCO >> CC=C=CO.N=CO  226 ± 2  +38 ± 2
CC#CC(O)NCO >> CC#C/C=N\CO.O  228 ± 2  +47 ± 2
CC#CC(O)NCO >> C=NC(O)C#CC.O  251 ± 2  +66 ± 2
CC#CC(O)NCO >> CC#C/C=N/CO.O  252 ± 2  +51 ± 2
CC#CC(O)NCO >> C=C=C=CNCO.O  288 ± 2  +93 ± 2
CC(=O)C1(N)CN1 >> CC(=O)NC[C]N  158 ± 2  +42 ± 2
CC(=O)C1(N)CN1 >> C=[NH+]/C(N)=C(\C)[O-]  189 ± 9  +37 ± 2
CC(=O)C1(N)CN1 >> C=N.CC([O-])=C=[NH2+]  209 ± 2  +197 ± 2
CC(=O)C1(N)CN1 >> CC(=O)/C(N)=C\N  236 ± 2  -71 ± 2
CC(=O)C1(N)CN1 >> C[C@]1(O)N2C[C@@]21N  241 ± 2  +117 ± 2
CC(=O)C1(N)CN1 >> CC(=O)C1([NH3+])[CH-]N1  295 ± 2  +263 ± 2
CC(Cl)=C=C1COC(C)[SiH2]1 >> CC#CC1=[SiH]C(C)OC1.Cl  256 ± 3  +155 ± 3
CC(Cl)=C=C1COC(C)[SiH2]1 >> C=COCC(=[SiH2])/C=C(\C)Cl  263 ± 3  +98 ± 3
CC(Cl)=C=C1COC(C)[SiH2]1 >> C/C(Cl)=C1/[C@@H]2O[C@@H](C)[SiH2][C@H]12  267 ± 3  +9 ± 3
CC(Cl)=C=C1COC(C)[SiH2]1 >> C=C[SiH2]C(=C=C(C)Cl)CO  275 ± 3  +22 ± 3
CC(Cl)=C=C1COC(C)[SiH2]1 >> C/C(Cl)=[C-]\C1=[SiH]C(C)[OH+]C1  286 ± 3  +243 ± 3
CC(Cl)=C=C1COC(C)[SiH2]1 >> C/C(Cl)=[C-]/C1=[SiH]C(C)[OH+]C1  286 ± 3  +260 ± 3
CC(Cl)=C=C1COC(C)[SiH2]1 >> C=C(Cl)C#C[SiH2]C(C)OC  292 ± 9  +57 ± 3